Calculated reaction energies (electronic energies, gas phase; relative to separate molecules; products apart, ions in contact; closed-shell steps only; machine-learned potential)

C(=[CH2:3])[O:4][CH3:5].COCO[C:1](OC)=[O:2]>>COCO[C:1](OC)([O:2][CH3:5])[CH2:3]C=[O:4]
broken O4–C5; formed C1–C3, O2–C5
energy change 2.6 ± 0.5 kcal/mol

---

CC[C:2](C)(C(C)=[CH2:1])[CH2:3][SH:4]>>CC[C:2](C)=C(C)[CH3:1].[CH2:3]=[S:4]
broken C2–C3, S4–H5; formed C1–H5
energy change 25.8 ± 0.6 kcal/mol

CC(=[CH2:1])[C:2](C)(CS)[CH2:3][CH3:4]>>CC([CH3:1])=[C:2](C)CS.[CH2:3]=[CH2:4]
broken C2–C3, C4–H5; formed C1–H5
energy change 23.8 ± 0.6 kcal/mol

CCC(C)(C[SH:3])[C:2](C)=[CH2:1]>>CC[C@@]1(C)C[S:3][CH2:1][C@@H:2]1C
broken S3–H4; formed C1–S3, C2–H4
energy change -19.2 ± 0.6 kcal/mol

CCC(C)(C[SH:3])[C:2](C)=[CH2:1]>>CC[C@@]1(C)C[S:3][CH2:1][C@H:2]1C
broken S3–H4; formed C1–S3, C2–H4
energy change -18.9 ± 0.6 kcal/mol

C=C(C)[C:1](C)(CC)[CH2:2][SH:3]>>C=C(C)[CH:1](C)CC.[CH2:2]=[S:3]
broken C1–C2, S3–H4; formed C1–H4
energy change 25.9 ± 0.6 kcal/mol

CC(CS)(C[CH3:3])[C:2](C)=[CH2:1]>>CC1(CS)C[CH2:3][C:2]1(C)[CH3:1]
broken C3–H4; formed C1–H4, C2–C3
energy change 1.0 ± 0.6 kcal/mol

---

CO[C:1](OCO)=[O:2].[SH2:3]>>CO[C:1](OCO)([OH:2])[SH:3]
broken S3–H4; formed C1–S3, O2–H4
energy change 15.0 ± 0.6 kcal/mol

C[O:2][C:1](=O)OCO.[SH2:3]>>C[OH:2].O=[C:1](OCO)[SH:3]
broken C1–O2, S3–H4; formed C1–S3, O2–H4
energy change 8.9 ± 0.6 kcal/mol

CO[C:2](=O)[O:1]CO.[SH2:3]>>CO[C:2](=O)[SH:3].OC[OH:1]
broken O1–C2, S3–H4; formed O1–H4, C2–S3
energy change 7.1 ± 0.6 kcal/mol

---

CN=[C:4]=CC=[CH2:3].NC[C:1](F)=[S:2]>>C/N=[C:4]1\C=C[CH2:3][C:1](F)(CN)[S:2]1
formed C1–C3, S2–C4
energy change -45.6 ± 0.8 kcal/mol

C=C[CH:3]=C=[N:4]C.NC[C:1](F)=[S:2]>>C=C[C:3]#C[N:4](C)[C:1](F)(CN)[SH:2]
broken C3–H5; formed C1–N4, S2–H5
energy change -2.1 ± 0.8 kcal/mol

CN=C=CC=[CH2:2].N[CH2:1]C(F)=S>>C[N+]#C/C=C\[CH3:2].N/[CH:1]=C(\F)[S-]
broken C1–H3; formed H3–C2
energy change 18.7 ± 0.8 kcal/mol

CN=C=C[CH:4]=[CH2:3].N[CH2:1]C(F)=[S:2]>>CN=C=C[CH2:4][CH2:3][S:2]/C(F)=[CH:1]\N
broken C1–H5; formed S2–C3, H5–C4
energy change -14.2 ± 0.8 kcal/mol

C=C[CH:3]=[C:4]=NC.N[CH2:1]C(F)=[S:2]>>C=C[CH:3]([S:2]/C(F)=[CH:1]/N)/[CH:4]=N/C
broken C1–H5; formed S2–C3, H5–C4
energy change -21.8 ± 0.8 kcal/mol

---

C[C:1](=C=[NH:2])CO.O=C1SC1[C:4]#[N:3]>>C[C@:1](C#[N:2])(CO)[C:4]([C@H]1SC1=O)=[NH:3]
broken N2–H5; formed C1–C4, H5–N3
energy change -40.7 ± 0.8 kcal/mol

C[C:1](CO)=[C:2]=N.N#C[CH:3]1[S:4][C:5]1=O>>C[CH:1](CO)[C:2](=N)[S:4][C:3](C#N)=[C:5]=O
broken C3–H6, S4–C5; formed C1–H6, C2–S4
energy change -38.5 ± 0.9 kcal/mol

N#CC1S[C:3]1=[O:4].N=[C:2]=C(CO)[CH3:1]>>N#C[C@H]1S[C@H:3]1[O:4][C:2](=N)C(CO)=[CH2:1]
broken C1–H5; formed C2–O4, H5–C3
energy change -29.3 ± 0.8 kcal/mol

N=[C:2]=C(CO)[CH3:1].O=C1SC1[C:4]#[N:3]>>N=[C:2](C(CO)=[CH2:1])[C:4](C1SC1=O)=[NH:3]
broken C1–H5; formed C2–C4, H5–N3
energy change -22.8 ± 0.8 kcal/mol

---

OC1=C[CH2:2][S:1][C]1>>OC(=C=[S:1])C=[CH2:2]
broken S1–C2
energy change -6.0 ± 0.4 kcal/mol

[C]1SC[CH:2]=C1[OH:1]>>C1=[S+]C[CH2:2]C=1[O-:1]
broken O1–H3; formed C2–H3
energy change 3.7 ± 0.4 kcal/mol